Loss of acetic acid: 9 computed examples (gas phase, no zero-point energy; products apart; closed-shell steps only; from a machine-learned potential)

barrier, reaction energy in kcal/mol
CC(=O)OC(C=O)C[SiH3] | CC(=O)O.O=C/C=C\[SiH3] | 49.9 ± 0.6 | 12.9 ± 0.6
CC(=O)OC(C=O)Cc1ccncc1 | CC(=O)O.O=C/C=C/c1ccncc1 | 50.5 ± 1.0 | 9.4 ± 1.0
CC(=O)OC(C=O)CC(C)(C)C | CC(=O)O.CC(C)(C)/C=C/C=O | 51.5 ± 0.5 | 9.3 ± 0.5
CC(=O)OC(C=O)Cc1ccncc1 | CC(=O)O.O=C/C=C\c1ccncc1 | 53.5 ± 1.0 | 13.1 ± 1.0
CC(=O)OC(C=O)CCF | CC(=O)O.O=C/C=C/CF | 53.7 ± 0.7 | 13.4 ± 0.7
C#CCCC(C=O)OC(C)=O | C#CC/C=C/C=O.CC(=O)O | 55.1 ± 0.4 | 11.9 ± 0.4
C#CCCC(C=O)OC(C)=O | C#CCCC=C=O.CC(=O)O | 73.3 ± 0.5 | 13.5 ± 0.4
CC(=O)OC(C=O)CCF | CC(=O)O.O=C=CCCF | 73.4 ± 0.7 | 13.9 ± 0.7
CC(=O)OC(C=O)CCF | CC(=O)O.FCCC1[C]O1 | 77.7 ± 0.7 | 71.0 ± 0.7